Easiest reactions found, calculated (gas phase, no zero-point energy; products apart, ions in contact; closed-shell steps only; from a machine-learned potential)

O[C@@H]1N[C@H]1F
1. NC(F)C=O; energy change -22.5 ± 0.3 kcal/mol, activation energy 45.0 ± 0.4 kcal/mol
2. N=CC(O)F; energy change -21.1 ± 0.3 kcal/mol, activation energy 45.6 ± 0.3 kcal/mol
3. F.OC1C=N1; energy change 19.5 ± 0.3 kcal/mol, activation energy 60.2 ± 0.3 kcal/mol  (loss of hydrogen fluoride)
4. FC1C=N1.O; energy change 19.7 ± 0.3 kcal/mol, activation energy 63.8 ± 0.4 kcal/mol  (loss of water)
5. N=C(O)CF; energy change -28.4 ± 0.3 kcal/mol, activation energy 65.1 ± 2.0 kcal/mol
6. O=C1NC1F.[H][H]; energy change 30.0 ± 0.3 kcal/mol, activation energy 94.2 ± 0.4 kcal/mol  (loss of hydrogen)

---

C#C[C@@H](S)[C@](C)(O)N=S
1. C/C(O)=N/SC=C=CS; energy change -27.9 ± 2.1 kcal/mol, activation energy 12.2 ± 2.1 kcal/mol  ([3,3] sigmatropic shift)
2. C#C[CH-][SH+]S/N=C(/C)O; energy change 11.2 ± 2.1 kcal/mol, activation energy 20.9 ± 2.1 kcal/mol  ([2,3] sigmatropic shift)
3. C#C[C@H]1SSN[C@@]1(C)O; energy change -31.9 ± 2.1 kcal/mol, activation energy 27.0 ± 2.1 kcal/mol
4. C#CC=[SH+].C/C(O)=N\[S-]; energy change 24.3 ± 2.1 kcal/mol, activation energy 29.0 ± 2.1 kcal/mol  (dissociation)
5. C#C[C@@H](S)[C@](C)([O-])[NH+]=S; energy change 27.0 ± 2.1 kcal/mol, activation energy 43.5 ± 2.1 kcal/mol  ([1,3] hydrogen shift)

---

CCCC(NC)C(C)C
1. C.C=CC(NC)C(C)C; energy change 18.8 ± 0.6 kcal/mol, activation energy 96.8 ± 2.1 kcal/mol  (loss of methane)
2. CCC.CCC/C=N/C; energy change 13.6 ± 0.6 kcal/mol, activation energy 102.1 ± 0.6 kcal/mol
3. C/N=C/C(C)C.CCC; energy change 12.3 ± 0.6 kcal/mol, activation energy 102.2 ± 0.6 kcal/mol

---

CCC1(OC)C=NCN1
1. CCC1=NCN=C1.CO; energy change 5.5 ± 0.7 kcal/mol, activation energy 47.8 ± 0.6 kcal/mol  (loss of methanol)
2. CCc1cnc[nH]1.CO; energy change -7.9 ± 0.6 kcal/mol, activation energy 50.0 ± 0.6 kcal/mol  (loss of methanol)
3. C=O.CCC1=CNCN1; energy change 22.7 ± 0.6 kcal/mol, activation energy 51.7 ± 0.6 kcal/mol  (loss of formaldehyde)
4. C=O.CCC1=C[N-]C[NH2+]1; energy change 56.3 ± 0.6 kcal/mol, activation energy 65.3 ± 0.6 kcal/mol  (loss of formaldehyde)
5. C=NC/N=C(/CC)OC; energy change 12.5 ± 0.7 kcal/mol, activation energy 77.4 ± 0.6 kcal/mol
6. CC.COC1=NCN=C1; energy change 4.0 ± 0.6 kcal/mol, activation energy 101.5 ± 0.6 kcal/mol  (loss of ethane)